Calculated reactions, lowest barriers found (gas phase, electronic energies; products apart; closed-shell steps only; machine-learned potential)

reaction, barrier, reaction energy (kcal/mol)
CCSN=C=C(NO)SC>>CC=S.CSC(C#N)NO  27 ± 1  -11 ± 1
CCSN=C=C(NO)SC>>CCS/N=C(\O)C(=N)SC  36 ± 2  -68 ± 1
CCSN=C=C(NO)SC>>C=C.CS/C(=C\N=S)NO  50 ± 2  23 ± 2
C[C@@]1(ON)[C@H](CO)[C@@H]1O>>C[C@@H](ON)[C@@H](C=O)CO  54 ± 1  -17 ± 1
C[C@@]1(ON)[C@H](CO)[C@@H]1O>>CC(C=O)(CCO)ON  67 ± 2  -17 ± 1